Calculated reactions and barriers (gas phase, no zero-point energy; relative to the pair in contact; products in contact; machine-learned potential, ±0.5 kcal/mol)

reactant: N#[C-:4].N(=[CH2:1])[CH2:2][Br:3]
product: N#[C:4][CH2:1]N=[CH2:2].[Br-:3]
bonds: broken C2–Br3; formed C1–C4
barrier: 4 kcal/mol
reaction energy: -42 kcal/mol

reactant: N(=[CH2:1])[CH2:2][Br:3].[C-]#[N:4]
product: [Br-:3].[C-]#[N+:4][CH2:1]N=[CH2:2]
bonds: broken C2–Br3; formed C1–N4
barrier: 7 kcal/mol
reaction energy: -21 kcal/mol

reactant: C=N[CH2:1]Br.N#[C-:2]
product: C=N[CH-:1]Br.N#[CH:2]
bonds: broken C1–H3; formed H3–C2
barrier: 20 kcal/mol
reaction energy: 20 kcal/mol